Addition, calculated (electronic energies, gas phase; relative to separate molecules; closed-shell steps only; from a machine-learned potential)

barrier in kcal/mol
C#N.CS(=O)(=O)Cl | C=S(=O)(Cl)OC=N | 55.3 ± 0.5
Cl.O=S(=O)(Cl)Cc1ccccc1 | O=S(=O)(Cl)CC1=CC=CC(Cl)C1 | 51.0 ± 0.9
C1=CCC=C1.CCS(=O)(=O)Cl | O=S(=O)(Cl)CCC1C=CCC1 | 53.9 ± 0.8
O=C(O)CS(=O)(=O)Cl.c1ccoc1 | O=C(CS(=O)(=O)Cl)OC1C=CCO1 | 26.5 ± 0.9
CC(=S)/N=C\N.CC1=NCN1O | CC(=S)N[C@@H](N)[C@]1(C)N=CN1O | 52.9 ± 0.9
C=CCS(=O)(=O)Cl.Oc1ccccc1 | C=CC=S(=O)(Cl)OC1CC=CC=C1O | 69.2 ± 1.0
CC(=O)CS(=O)(=O)Cl.[SiH4] | CC(=O)CS(=O)(O)([SiH3])Cl | 75.5 ± 0.6
CC(S)C=C=O.ClC1C=NO1 | CC(S)CC(=O)N1C=C(Cl)O1 | 37.0 ± 0.8
BO.O=S(=O)(Cl)CF | BOS(=O)(O)(Cl)CF | 48.3 ± 0.6
CNC.O=CCS(=O)(=O)Cl | CN(C)C(O)CS(=O)(=O)Cl | 15.8 ± 0.7